Hydrogen shift, calculated barrier and reaction energy (gas phase, no zero-point energy; closed-shell steps only; machine-learned potential)

barrier, reaction energy in kcal/mol
- C[C@@H]1O[C@@]2(F)NS[C@@H]1[SiH2]2 → C[C@@H]1O[C@@]2(F)[NH2+]S[C@@H]1[SiH-]2: 57.6 ± 0.6, 37.0 ± 0.7
- COC1=CNCO1 → COC1=[O+][CH-]NC1: 71.4 ± 0.5, 44.4 ± 2.1
- CB1OCNC(C)=C1C → C[B-]1=C(C)C(C)[NH+]=CO1: 75.7 ± 0.6, 32.5 ± 0.7
- C[C@@H]1CN(CN)O[C@@H]1C → C[C-]1O[NH+](CN)CC1C: 76.4 ± 0.6, 70.6 ± 0.6
- C[C@@H]1NNN[C@H]1C → C[C-]1N[NH2+]NC1C: 81.4 ± 0.5, 76.0 ± 0.5
- CB1NC[C@@H](CN)[C@H](C)O1 → CB1[NH2+]C[C-](CN)C(C)O1: 83.6 ± 0.7, 77.8 ± 0.7
- CC[C@@H]1CN[C@H](C)O1 → CC[C-]1C[NH2+]C(C)O1: 84.4 ± 0.6, 74.1 ± 0.6
- C[C@@H]1CO[C@@H]1SCCN → C[C-]1C[OH+]C1SCCN: 89.5 ± 0.6, 84.2 ± 0.7
- c1cc(C2CSCS2)ccn1 → C1=CC(C2C[S+]=CS2)=CC[N-]1: 91.7 ± 0.8, 65.8 ± 2.2
- C[C@@H]1C[C@](C)([C@@H](C)P)O1 → C[C@@H]1[CH-][C@](C)([C@@H](C)P)[OH+]1: 95.3 ± 0.6, 81.5 ± 0.7